Calculated reactions (gas phase, electronic energies; closed-shell steps only)

**C/C=C\C(N)=C=S**

| product | barrier (eV) | kind |
|---|---|---|
| CC1C=C(N)C1=S | 1.16 ± 0.02 | ring closure (ring of 4) |
| C=C/C=C(/N)[C]S | 1.76 ± 0.02 | [1,6] hydrogen shift |
| C/C=C\C(=N)C=S | 2.38 ± 0.09 | [1,3] hydrogen shift |
| CC/C=C1\NC1=S | 2.87 ± 0.09 |  |

**CCCCC1(F)CCO1**

| product | barrier (eV) | kind |
|---|---|---|
| CCC/C=C1/CCO1.F | 2.26 ± 0.03 | loss of hydrogen fluoride |
| C=C.CCCCC(=O)F | 2.62 ± 0.03 | retro-[2+2] cycloaddition |
| C=C(F)CCCC.C=O | 2.95 ± 0.03 | retro-[2+2] cycloaddition |
| CCCC/C(F)=C\CO | 4.03 ± 0.03 |  |
| CCCC/C(F)=C/CO | 4.07 ± 0.03 |  |

**C=NO[C@@H](N)[C@H](C)O**

| product | barrier (eV) | kind |
|---|---|---|
| CC(O)C=N.CN=O | 2.25 ± 0.02 |  |
| C=NO.CC(O)C=N | 2.44 ± 0.02 |  |

**C[C@@H]1C=C[C@@H](O)CC1**

| product | barrier (eV) | kind |
|---|---|---|
| CC1=CC=CCC1.O | 2.89 ± 0.01 | loss of water |
| CC1C=CC=CC1.O | 2.96 ± 0.01 | loss of water |
| C[C@H]1CC[C@@H]2O[C@@H]2C1 | 3.13 ± 0.01 |  |
| C=CC(C)CCC=O | 3.72 ± 0.01 |  |
| CCC(C)/C=C\C=O | 3.97 ± 0.02 |  |
| C=CC(O)C/C=C/C | 4.01 ± 0.02 |  |